Easiest reactions found, calculated (electronic energies, gas phase; reactants and products apart; closed-shell steps only)

N=CCc1ccc(Cl)cc1.NO
  NOC(N)Cc1ccc(Cl)cc1   ΔE -19.5 ± 0.8 kcal/mol   barrier 35.9 ± 0.8 kcal/mol
  N=CCC1=CC=C(Cl)C(NO)C1   ΔE +13.8 ± 0.8 kcal/mol   barrier 66.8 ± 0.8 kcal/mol

C=C/C=C/OC.N=CCC(=O)O
  CO/C=C/C(C)OC(=O)CC=N   ΔE -12.1 ± 0.8 kcal/mol   barrier 32.9 ± 0.9 kcal/mol

CC(S)C#C[BH2-]SC1=[N+](O)CC1
  CC(S)C#C[BH2-]/[S+]=C1\CC[NH+]1[O-]   ΔE +44.0 ± 0.8 kcal/mol   barrier 66.8 ± 0.8 kcal/mol

C=C(S)CC(C)=S
  C=C1CC(C)(S)S1   ΔE -1.5 ± 0.5 kcal/mol   barrier 41.3 ± 0.5 kcal/mol
  CC1CC(=S)CS1   ΔE -17.8 ± 0.5 kcal/mol   barrier 43.0 ± 2.1 kcal/mol
  CC(=S)CC(C)=S   ΔE -5.0 ± 0.5 kcal/mol   barrier 54.9 ± 0.5 kcal/mol
  C=C(S)CC(=C)S   ΔE +1.2 ± 0.5 kcal/mol   barrier 60.3 ± 0.5 kcal/mol
  C=C=S.CC(C)=S   ΔE +22.2 ± 0.5 kcal/mol   barrier 82.2 ± 0.5 kcal/mol